Lowest calculated barriers found (gas phase, no zero-point energy; relative to separate molecules; products apart, ions in contact; closed-shell steps only; from a machine-learned potential)

reaction, barrier, reaction energy (kJ/mol)
C=C=NCC(F)=C=C >> C=C(F)C(=C)CC#N  87 ± 2  -212 ± 2
C=C=NCC(F)=C=C >> C#CC(=C)F.C=C=N  284 ± 2  +67 ± 2
C=C=NCC(F)=C=C >> C=C=C=CN=C=C.F  298 ± 2  +65 ± 2
C/C=C(/C)N(/C=C/OC)SC >> C/C=C(C)\N=C\COC.C=S  152 ± 3  +58 ± 3
CC[C@@H]1C[C@H]1/C=C/O >> CC/C=C/C/C=C/O  265 ± 8  -21 ± 1
CC[C@@H]1C[C@H]1/C=C/O >> CCC/C=C/C=C/O  265 ± 9  -42 ± 1
CC[C@@H]1C[C@H]1/C=C/O >> CC[C@@H]1C[C@H]1CC=O  267 ± 1  -32 ± 1
CC[C@@H]1C[C@H]1/C=C/O >> C=C(/C=C\CO)CC  267 ± 9  -10 ± 1
CCC1=C(F)C(=O)ONC1 >> CC/C(C=N)=C(\F)C(=O)O  283 ± 9  -147 ± 3
CCC1=C(F)C(=O)ONC1 >> CC/C(=C/NO)C(F)=C=O  303 ± 3  +163 ± 3
CCC1=C(F)C(=O)ONC1 >> C=C(CC)C(F)=C=O.N=O  306 ± 3  +283 ± 3
CCC1=C(F)C(=O)ONC1 >> CCC1=C(F)C2(O)ON2C1  309 ± 3  +78 ± 3
C1CNCN=N1.O=C=C(F)CP >> O/C(=C(/F)CP)N1CCNC=N1  96 ± 4  -194 ± 4
C1CNCN=N1.O=C=C(F)CP >> C1=[N+]=NCCN1.[O-]/C=C(/F)CP  148 ± 9  +46 ± 9
C#CC(C)(N)C=S >> C#CC(=N)C(C)S  143 ± 2  -24 ± 2
C#CC(C)(N)C=S >> C[C@@]12[C-]=CS[C@@H]1[NH2+]2  166 ± 2  +149 ± 2
C#CC(C)(N)C=S >> C#C[C@@]1(C)N[C@H]1S  190 ± 2  +39 ± 2
C#CC(C)(N)C=S >> CC1SC=C=C1N  194 ± 2  0 ± 2
C#CC(C)(N)C=S >> Cc1cscc1N  206 ± 2  -236 ± 2
C#CC(C)(N)C=S >> C#C[C@@]1(N)C[C@@H]1S  275 ± 2  +30 ± 2
CC(N)(O)C[S-] >> CC(=N)C[S-].O  208 ± 2  +19 ± 2
N[C@@H](O)[C@@H](N)[SiH3] >> N/C=C/N.O[SiH3]  134 ± 2  -22 ± 2
N[C@@H](O)[C@@H](N)[SiH3] >> N.NC([SiH3])C=O  166 ± 2  +47 ± 2
N[C@@H](O)[C@@H](N)[SiH3] >> N/C=C\O.N[SiH3]  176 ± 2  +16 ± 2
N[C@@H](O)[C@@H](N)[SiH3] >> N/C=C(\N)[SiH3].O  224 ± 2  +46 ± 2
N[C@@H](O)[C@@H](N)[SiH3] >> N=CC(N)[SiH3].O  237 ± 2  +62 ± 2